Isomers, calculated energies in kcal/mol (gas phase, no zero-point energy; best shapes found; ±0.6 kcal/mol)

C1=NPNCS1 < C=NPNC=S < C=[NH+]P/N=C\[S-] < N=CSCN=P
0.0, 12.3, 30.8, 34.3

C#C/C=C(/Cl)C(=C)S < C=C1SC=C=CC1Cl < SC1=C(Cl)C=C=CC1 < C=C=CC1(Cl)SC1=C < C=C=C(Cl)C=C=CS
0.0, 5.5, 6.0, 7.5, 12.5